Computed reactions, easiest found (gas phase, no zero-point energy; reactants and products apart; closed-shell steps only)

**CC(N)/C=C\CO**
1. C/C=C/CC=O.N; barrier 2.81 ± 0.02 eV; reaction energy 0.18 ± 0.02 eV
2. C=C/C=C(\C)N.O; barrier 3.14 ± 0.02 eV; reaction energy 0.10 ± 0.02 eV
3. C[C@@H](N)C[C@@H]1CO1; barrier 3.23 ± 0.02 eV; reaction energy 0.46 ± 0.02 eV
4. C[C@@H](N)C[C@H]1CO1; barrier 3.29 ± 0.02 eV; reaction energy 0.46 ± 0.02 eV
5. C=C=CC(C)N.O; barrier 3.56 ± 0.02 eV; reaction energy 0.99 ± 0.02 eV
6. CC(N)/C=C\C=O.[H][H]; barrier 4.13 ± 0.02 eV; reaction energy 1.06 ± 0.02 eV


**C=C(Br)CC(=C=O)CS**
1. C=C(Br)CC(C#[O+])C[S-]; barrier 1.96 ± 0.03 eV; reaction energy 1.59 ± 0.09 eV
2. C=C(Br)COC#CCS; barrier 2.59 ± 0.03 eV; reaction energy 1.82 ± 0.03 eV
3. Br.C#CCC(=C=O)CS; barrier 2.98 ± 0.03 eV; reaction energy 1.44 ± 0.03 eV


**B[C@@H](C)[C@@H]1CN1.CSN(C)N**
1. C/N=C/C(C)[BH2-][S+](C)N(C)N; barrier 2.85 ± 0.03 eV; reaction energy -1.68 ± 0.03 eV


**CC(C)=C(CF)[SiH2]O**
1. C=C=C(C)C.O[SiH2]F; barrier 1.82 ± 0.02 eV; reaction energy -0.58 ± 0.02 eV
2. CC(C)=CCF.O=[SiH2]; barrier 2.55 ± 0.03 eV; reaction energy 1.96 ± 0.02 eV
3. C=C(C)C(=C)[SiH2]O.F; barrier 2.92 ± 0.03 eV; reaction energy 0.43 ± 0.02 eV
4. CC(C)C1(CF)O[SiH2]1; barrier 3.22 ± 0.02 eV; reaction energy 1.33 ± 0.02 eV


**CN[C@@H]1[C@@H](C)[C@@H](N)S[C@H]1N=O**
1. CN[C@H]([C@@H](C)C=N)[C@@H](S)N=O; barrier 2.05 ± 0.03 eV; reaction energy 0.88 ± 0.03 eV
2. C=C[C@@H](NC)[C@H](N=O)S[CH-][NH3+]; barrier 3.43 ± 0.03 eV; reaction energy 3.18 ± 0.04 eV
3. CN[C@H](/C(C)=C/N)[C@@H](S)N=O; barrier 3.84 ± 0.03 eV; reaction energy 0.72 ± 0.03 eV
4. CC[C@@H](NC)[C@H](N=O)SC=N; barrier 4.82 ± 0.03 eV; reaction energy 0.75 ± 0.03 eV


**C/C=C/C(CN)C(=C=N)CC**
1. CC/C=C(/CN)C(=C=N)CC; barrier 3.96 ± 0.03 eV; reaction energy -0.06 ± 0.03 eV
2. C/C=C/CC(=C=N)CC.C=N; barrier 4.47 ± 0.03 eV; reaction energy 1.03 ± 0.03 eV


**C=CC#CP.ClC1NCN1**
1. PC=C=CCN1CNC1Cl; barrier 1.62 ± 0.03 eV; reaction energy -0.71 ± 0.03 eV
2. C=C/C(P)=C\C1(Cl)NCN1; barrier 3.26 ± 0.09 eV; reaction energy -1.43 ± 0.03 eV


**C=C(F)C/N=C(/C=O)SC**
1. CS[C@@]1(C=O)C[C@@]2(F)CN21; barrier 2.71 ± 0.03 eV; reaction energy 0.78 ± 0.03 eV
2. C=C(F)/C=[NH+]\C(=C\[O-])SC; barrier 2.87 ± 0.03 eV; reaction energy 0.87 ± 0.03 eV
3. C.C=C(F)/C=N/C(=S)C=O; barrier 2.88 ± 0.03 eV; reaction energy 0.61 ± 0.03 eV
4. C=C(F)CN=C=C=O.CS; barrier 3.09 ± 0.03 eV; reaction energy 2.27 ± 0.03 eV
5. C=C=C/N=C(/C=O)SC.F; barrier 3.16 ± 0.03 eV; reaction energy 1.03 ± 0.03 eV
6. C#CC/N=C(/C=O)SC.F; barrier 3.34 ± 0.03 eV; reaction energy 1.24 ± 0.03 eV
7. C#CF.C=NC(C=O)SC; barrier 3.89 ± 0.03 eV; reaction energy 2.75 ± 0.03 eV